Calculated reaction energies (gas phase, electronic energies; reactants and products apart)

OCOCc1ccc(C(F)(F)F)cc1
* C=O.OCc1ccc(C(F)(F)F)cc1, energy change 74 ± 4 kJ/mol  (loss of formaldehyde)
* FC(F)(F)C1=CCC2(C=C1)COCO2, energy change 98 ± 4 kJ/mol
* C=O.O=Cc1ccc(C(F)(F)F)cc1.[H][H], energy change 166 ± 4 kJ/mol
* O[C@@H]1OCC2=CCC(C(F)(F)F)=C[C@@H]21, energy change 56 ± 4 kJ/mol

---

CN(C)COCc1ccc(C(F)(F)F)cc1
* OCc1ccc(C(F)(F)F)cc1.[CH]N(C)C, energy change 207 ± 5 kJ/mol

---

BC.COCOC
* CBCOCOC.[H][H], energy change 7 ± 2 kJ/mol
* BCOCOC.C, energy change -1 ± 2 kJ/mol